[R]C(N)(O)CC(F)(F)F (loss of ammonia): computed barriers against R (electronic energies, gas phase; products apart; lowest routes found; from a machine-learned potential, ±0.8 kcal/mol)

R = difluoromethyl: NC(O)(CC(F)(F)F)C(F)F → N.O=C(CC(F)(F)F)C(F)F

barrier, reaction energy (kcal/mol)
oxiranyl: 43, 12
methylsulfinyl: 39, 14
acetyl: 42, 13
H: 41, 13
difluoromethyl: 40, 16